Addition, calculated (electronic energies, gas phase; relative to separate molecules; closed-shell steps only)

(barrier, reaction energy; kcal/mol)
C=C1CCC1O.CON1NC(=O)O1 | CON1OC(=O)N1C[C@H]1CC[C@@H]1O | 55.9 ± 0.9 | -23.6 ± 0.9
OO.S=C=S | OOC(=S)S | 43.5 ± 0.3 | 2.1 ± 0.3
C=C=C1CC1Cl.CCNC(F)=S | CC/N=C(/F)SC/C=C1\CC1Cl | 42.5 ± 0.8 | -21.0 ± 0.9
C=CC(O)SP.O=c1ocns1 | O/C(=C/CC1(O)OC=NS1)SP | 45.5 ± 0.9 | -6.2 ± 0.8
C=NCC(=C)O.OC/C(Br)=N\P | C=C(O)/C=N/CC(Br)(CO)NP | 28.5 ± 0.9 | -33.3 ± 0.8
CC(=O)O.S=C=S | CC(=O)OC(=S)S | 32.0 ± 0.5 | 18.7 ± 0.5